Lowest calculated barriers found (gas phase, no zero-point energy; reactants and products apart; closed-shell steps only)

product, barrier, reaction energy (kJ/mol)

CC[C@@]1(Cl)C[C@@H](O)O[C@@]1(C)N
CCC1=C[C@@H](O)O[C@@]1(C)N.Cl	207 ± 3	67 ± 3  (loss of hydrogen chloride)
CC[C@@](Cl)(CC=O)[C@](C)(N)O	207 ± 3	42 ± 3
C/C=C1/C[C@@H](O)O[C@@]1(C)N.Cl	229 ± 3	83 ± 3  (loss of hydrogen chloride)
C=C(N)C(Cl)(CC)CC(O)O	241 ± 3	63 ± 3
CCC(Cl)(CC(O)O)C(C)=N	241 ± 3	36 ± 3
C=C(N)O[C@H](O)C[C@H](Cl)CC	368 ± 3	82 ± 3
NN1C2BC=CN21
N=NC1BC=CN1	217 ± 2	-147 ± 2
C[C@@H]1CC[C@H](P)[C@@H](N)O1
C[C@@H](O)CC[C@H](P)C=N	241 ± 3	53 ± 3
CC(CCCP)OC=N	365 ± 3	34 ± 3
CCOC#CC1(F)SCN1C
CCOC#C/C(F)=[N+](\C)C[S-]	131 ± 3	83 ± 3  (ring opening)
CCOC=C=C(F)N(C)C=S	190 ± 3	-81 ± 3
C=S.CCOC#C/C(F)=N\C	250 ± 9	59 ± 3  (retro-[2+2] cycloaddition)
C=CN(CO)OC(O)N=O
C/C=N\CO.O=NC(=O)O	126 ± 3	-137 ± 3
C/C=[N+](/CO)O/C([O-])=N/O	176 ± 3	-57 ± 3
C=CN(O)CO.O=CN=O	230 ± 3	75 ± 9
C=C(C)C(=O)S.C=NSC#CC
C=NS[C]C(C)OC(=S)C(=C)C	142 ± 4	55 ± 4  (addition)
C=NS[C]C(C)SC(=O)C(=C)C	177 ± 4	21 ± 4  (addition)
C=C=C(OC(S)C(=C)C)SN=C	230 ± 4	48 ± 4  (addition)